Computed reactant, transition state and product (gas phase, electronic energies; from a machine-learned potential, ±0.5 kcal/mol)

O.[C-]#C/C=C\C#N → N#C/C=C\[C-]=C/O (addition)

11
reactant, positions in Å
C -1.065 0.138 -1.225
C -2.277 0.167 -0.609
C -2.464 0.060 0.797
N -2.704 -0.021 1.931
C 0.200 0.003 -0.642
C 1.371 -0.113 -0.230
H -1.101 0.230 -2.308
H -3.179 0.274 -1.194
H 3.137 -0.265 0.489
O 4.017 -0.289 0.946
H 3.816 0.116 1.789

11
transition state, 30 kcal/mol above the reactant
C -0.776 -0.072 -1.053
C -1.962 0.118 -0.413
C -2.152 -0.080 0.980
N -2.372 -0.237 2.111
C 0.439 -0.473 -0.502
C 1.572 -0.696 -0.100
H -0.780 0.107 -2.123
H -2.831 0.435 -0.971
H 2.526 -0.984 0.279
O 3.272 0.820 0.441
H 2.814 1.361 1.094

11
product, -5 kcal/mol relative to the reactant
C -0.538 -0.071 -0.901
C -1.714 0.190 -0.187
C -1.865 -0.066 1.186
N -2.020 -0.269 2.327
C 0.629 -0.680 -0.524
C 1.842 -0.472 -0.070
H -0.610 0.169 -1.963
H -2.586 0.552 -0.712
H 2.594 -1.232 0.099
O 2.381 0.785 0.289
H 1.641 1.394 0.202

Bond lengths, start to saddle to product (Å; atoms in order): H9–O10 0.99, 1.96, 2.04; C6–H9 1.91, 1.07, 1.08; C6–O10 2.90, 2.34, 1.41


CC(=S)OC(Cl)=C=O → C[C]SC(=O)C(=O)Cl ([2,3] sigmatropic shift)

11
reactant, positions in Å
C 1.742 -0.710 -0.571
C 0.713 0.110 0.133
S 0.947 1.114 1.372
O -0.503 -0.122 -0.465
C -1.571 0.636 -0.048
Cl -1.796 2.200 -0.706
C -2.438 0.153 0.819
O -3.215 -0.272 1.572
H 1.413 -1.747 -0.625
H 1.846 -0.345 -1.593
H 2.694 -0.642 -0.058

11
transition state, 34 kcal/mol above the reactant
C 2.078 -0.503 -0.412
C 0.785 -0.087 0.144
S 0.144 0.410 1.466
O -1.377 -0.534 -1.025
C -1.989 0.324 -0.443
Cl -2.204 1.969 -1.118
C -2.014 0.404 1.019
O -2.760 0.334 1.925
H 2.052 -1.593 -0.467
H 2.175 -0.149 -1.437
H 2.940 -0.200 0.181

11
product, 19 kcal/mol relative to the reactant
C 2.146 -0.136 -0.263
C 0.663 -0.055 -0.163
S 0.092 0.219 1.367
O -2.334 -1.006 -1.036
C -2.003 0.003 -0.519
Cl -2.087 1.585 -1.297
C -1.676 0.153 0.978
O -2.531 0.203 1.806
H 2.363 -1.173 -0.541
H 2.465 0.456 -1.121
H 2.734 0.129 0.618

Bond lengths, start to saddle to product (Å; atoms in order): C2–O4 1.38, 2.50, 3.26; S3–C7 3.56, 2.20, 1.81